Calculated relative energies of isomers, kcal/mol (gas phase, no zero-point energy; best shapes found; ±0.6 kcal/mol)

| isomer | energy |
|---|---|
| CC1=C(O)C(C)(Cl)C(=O)O1 | 0.0 |
| CC1=C(O)C(Cl)(C=O)CO1 | 22.8 |
| CO/C(C)=C(/O)C(Cl)=C=O | 47.0 |
| C=C(OC)C1(O)C(O)=C1Cl | 79.4 |
| [CH2-][O+]1C(=O)C(Cl)=C(O)C1C | 93.8 |

| isomer | energy |
|---|---|
| COC(=O)C(=O)NO | 0.0 |
| COC(=O)/C(O)=N\O | 10.4 |
| COC(=O)C(O)N=O | 24.7 |
| COC1(O)ON=C1O | 35.2 |

| isomer | energy |
|---|---|
| CCC(=O)C(OC)OC | 0.0 |
| C/C=C(\O)C(OC)OC | 6.5 |
| CCC(O)=C(OC)OC | 8.8 |
| C/C=C(/O)C(OC)OC | 9.0 |

| isomer | energy |
|---|---|
| O=C(O)OCc1cccs1 | 0.0 |
| O=C1OCC2(CC=CS2)O1 | 13.3 |
| C=C1SC=CC1OC(=O)O | 19.0 |
| O=C(O)OCC=C=CC=S | 47.0 |
| O=C(O)OC=C=C/C=C\S | 52.9 |

| isomer | energy |
|---|---|
| Nc1co[nH]c1=O | 0.0 |
| N=C1CONC1=O | 9.9 |
| N=C1CON=C1O | 10.6 |
| [NH-]C1=CO[NH2+]C1=O | 72.1 |
| OC12N=C1CON2 | 76.2 |

| isomer | energy |
|---|---|
| COC(=O)COC(=O)O | 0.0 |
| COC1(O)COC(=O)O1 | 11.0 |
| CO/C(O)=C\OC(=O)O | 31.8 |
| COC1=COC(O)(O)O1 | 42.5 |